Isomers by computed energy, kcal/mol (gas phase, no zero-point energy; best shapes found)

CC(S)C(=N)F < C[C@H]1S[C@@]1(N)F < C=CC(N)(F)S < C/C=[S+]\[C-](N)F
0.0, 7.2 ± 0.4, 9.4 ± 0.4, 55.0 ± 0.4

C#CC1SC(=O)/C1=N\C < CN=C=C1OC=C=CS1 < CN=C=C=[S+]C=C=C[O-]
0.0, 47.2 ± 0.6, 74.4 ± 2.1

NNC(=O)Cl < N/N=C(/O)Cl < OC1(Cl)NN1
0.0, 15.8 ± 0.4, 35.2 ± 0.3

BC1=C(CC)C1(C)CC=O < BC1=C(C)C1(CC)CC=O < B[C@]12O[C@@H](C)[C@@]1(CC)C2=C < BC1(OC=C)C(C)=C1CC
0.0, 0.2 ± 0.7, 13.0 ± 0.7, 15.9 ± 0.7